Isomers, calculated energies in kcal/mol (gas phase, no zero-point energy; best shapes found; machine-learned potential, ±0.6 kcal/mol)

| isomer | energy |
|---|---|
| C=C/C(N)=C(/Br)C(C)F | 0.0 |
| C=CC(N)(F)/C(Br)=C/C | 2.5 |
| C/C=C(\Br)[C@@]1(F)N[C@@H]1C | 15.4 |
| C=C[C@@]1(F)N[C@@]1(Br)CC | 17.4 |
| C=[C-]C([NH3+])(F)/C(Br)=C/C | 73.0 |

| isomer | energy |
|---|---|
| N/C=C(\O)C=O | 0.0 |
| N=C/C(O)=C/O | 13.1 |
| N=CC(O)C=O | 13.5 |
| [NH2+]=C/C([O-])=C/O | 18.2 |
| OC1=CNC1O | 36.7 |

| isomer | energy |
|---|---|
| CC1=NCCCC1N | 0.0 |
| C=C1NCCCC1N | 3.8 |
| C=CCC(N)C(=C)N | 18.9 |
| C[C@@]12NCC[C@@H]1[C@@H]2N | 19.3 |

| isomer | energy |
|---|---|
| CCC(=O)C1(O)CON1 | 0.0 |
| C/C=C(/O)C1(O)CON1 | 15.7 |
| CC[C@@]1(O)O[C@]12CON2 | 22.6 |

| isomer | energy |
|---|---|
| CCS/C(C)=N\C#CCCl | 0.0 |
| C=C(Cl)[C]/N=C(/C)SCC | 12.3 |
| C=C=C=NC(C)(Cl)SCC | 12.9 |

| isomer | energy |
|---|---|
| C=C1CC(C)/C(=C/C)O1 | 0.0 |
| C=C=CC(C)C(=O)CC | 15.9 |
| C=C=CC(C)/C(O)=C/C | 26.4 |